Calculated relative energies of isomers, kcal/mol (electronic energies, gas phase; best shapes found; ±0.6 kcal/mol)

CC[C@H]1CP[Si@@H]1NC  0.0
CCCC/P=[SiH]/NC  12.8
CCCCP/[SiH]=N/C  30.5